Calculated relative energies of isomers, kJ/mol (gas phase, electronic energies; best shapes found; ±3 kJ/mol)

isomer,energy
C/C=C\SC/C=N/C(O)CO,0
C=CN([C@@H](C)C=S)[C@@H](O)CO,43
C=CN([C@H](C)C=S)[C@@H](O)CO,48

isomer,energy
C=NC(C)C(=O)NCO,0
CN(C)C1OCNC1=O,27
CC1C(=O)NCON1C,117
CC1C(O)=NCON1C,150
C=NC(=O)C(C)N(C)O,209
CC(C=O)N(C)OC=N,214
CC1=C(O)NCON1C,219

isomer,energy
C[C@@H](O)[C@]1(O)C=CN=N1,0
CC(O)c1ccnn1O,44
CC(O)c1cc[nH][n+]1[O-],58
C[C@@H](O)[C@H]1C=CN=[N+]1[O-],90
C[C@@H](O)/C(=N/O)[C@@H]1C=N1,181

isomer,energy
CCNC1(S)O[SiH2]NC1(C)C,0
CC(C)(N[SiH3])C1(S)NCCO1,160
C=COC(N)(S)C(C)(C)N[SiH3],197
CC(C)(N[SiH3])C1([S-])[NH2+]CCO1,204

isomer,energy
C=C1CC=C(C)C(NC)=N1,0
C=C=N/C(NC)=C(/C)C=C,165
C=CC1(C)C[C]N=C1NC,249

isomer,energy
CC(PO)C(=O)S,0
CC(PO)C(O)=S,9
C[C@@H]1P(O)[C@]1(O)S,66
C/C(PO)=C(\O)S,67
CC/C(O)=[S+]\P[O-],71

isomer,energy
C[NH+]=P1=C([S-])CCS1,0
CNP1S/C1=C/CS,66
C/N=P/SCCC=S,90
CN/P=C(\S)CC=S,126
CN/P=C(/S)CC=S,138
C/N=P/C(=S)CCS,139

isomer,energy
O=C(Cl)NCCCl,0
ClC1(Cl)NCCO1,105
OCCN=C(Cl)Cl,130
C/C=[NH+]\C([O-])(Cl)Cl,159
[O-]C(Cl)(Cl)[NH+]1CC1,209

isomer,energy
CC1=C(C)C(CN)CC1=O,0
CC1=C(C)C(CN)C=C1O,65
C[C@@H]1C(=O)C[C@H]2CN[C@]21C,74
CC(=C=O)/C(C)=C(\C)CN,135
C/C=C(\C)C(C=C=O)CN,143

isomer,energy
CC[C@@H]1CN[C@@](O)(Br)C1,0
CC[C@@H]1CNC[C@@]1(O)Br,37
CC[C@@H]1CN[C@@]1(O)CBr,89